[3,3] sigmatropic shift, calculated (electronic energies, gas phase; closed-shell steps only; ±3 kJ/mol)

barrier, reaction energy in kJ/mol
C=C1OC(C)=C=NC1C=O | C=C1C=COC(C)(C#N)O1 | 36 | -227
C=C(COC#CCl)C1=CC1N | C=C(CC(Cl)=C=O)C1=CC1N | 75 | -180
C=NP1CC[C@H](C)[C@]1(C)C=N | C/C1=C/NC/N=P/CCC1C | 97 | 67
C=N[C@H](N)[C@@H](F)C#CC=O | N/C=N/CC(=C=CF)C=O | 120 | -58
C=NC1(Cl)OC(=C)C(=C)O1 | C=C1OC(Cl)=NCCC1=O | 163 | -55
C=C1CN2CON=C2OC1=S | O=C1N2CON1CC(=C=S)C2 | 188 | 52
C=C=C(Cl)C(C)C=N | C/C=C\NCC#CCl | 197 | 67
C/C=C/C(C)(CC)CC=N | C=CNC(C)/C=C(/C)CC | 203 | 27
C=C[C@](Cl)(N=C=O)[C@H](C)C#N | CC=C=NC/C=C(\Cl)N=C=O | 209 | 121
C=C(SC1CC1=O)C(C)=N | CC(=N)C(=S)COC1=CC1 | 210 | 130
C=C[C@](Cl)(N=C=O)[C@H](C)C#N | CC=C=NC/C=C(/Cl)N=C=O | 218 | 121
C=C([SiH3])N(C=S)CC=O | C=COC/C([SiH3])=N\C=S | 278 | 93